Calculated barriers for different R in [R]C(N)C(=O)NC ([1,3] hydrogen shift) (gas phase, no zero-point energy; closed-shell steps only; lowest routes found)

R = 2-oxopropyl: CNC(=O)C(N)CC(C)=O → C/N=C(/O)C(N)CC(C)=O

barrier, reaction energy (kcal/mol)
- difluoromethyl  47.3 ± 0.6  +15.7 ± 0.6
- methoxymethyl  49.4 ± 0.6  +18.1 ± 0.6
- methylthio  49.5 ± 0.6  +18.1 ± 0.6
- fluoromethyl  52.2 ± 0.6  +19.0 ± 0.6
- cyclopropyl  48.5 ± 0.6  +17.2 ± 0.6
- methoxy  56.0 ± 0.6  +17.3 ± 0.6
- cyano  51.4 ± 0.6  +17.9 ± 0.6
- H  51.9 ± 0.4  +17.1 ± 0.4
- nitro  54.0 ± 0.6  +16.5 ± 0.6
- 4-methoxyphenyl  52.7 ± 1.0  +17.4 ± 1.0
- ethyl  48.2 ± 0.6  +16.5 ± 0.6
- silyl  52.0 ± 0.5  +16.8 ± 0.5
- methyl  49.4 ± 0.5  +17.1 ± 0.5
- fluoro  48.2 ± 0.5  +15.6 ± 0.5
- hydroxymethyl  52.9 ± 0.6  +17.8 ± 0.6
- aminomethyl  50.9 ± 0.6  +19.5 ± 0.6
- chloro  57.0 ± 0.5  +15.5 ± 0.5
- phenyl  51.5 ± 0.8  +17.5 ± 0.8
- trifluoromethyl  48.0 ± 0.7  +15.7 ± 0.7
- allyl  54.4 ± 0.6  +19.4 ± 0.6
- 2-oxopropyl  50.8 ± 0.7  +18.8 ± 0.7
- dihydroxyboryl  56.1 ± 0.6  +19.2 ± 0.6
- chloromethyl  50.0 ± 0.6  +18.0 ± 0.6
- propynyl  49.5 ± 0.6  +17.0 ± 0.6
- amino  52.0 ± 0.5  +18.6 ± 0.5
- propargyl  47.6 ± 0.6  +15.8 ± 0.6